Calculated reaction energies (electronic energies, gas phase; products apart; ±0.8 kcal/mol)

C#CC1=C(S)[O:1][CH2:2][N:3](C)[CH:4]1C → C#C/C(C(S)=[O:1])=[CH:4]/C.C[N:3]=[CH2:2] (retro-[4+2] cycloaddition): broken O1–C2, N3–C4; ΔE 19.4 kcal/mol

CC1C(C#[CH:1])=C([SH:2])OCN1C → CC1C(=C=[CH2:1])C(=[S:2])OCN1C ([1,5] hydrogen shift): broken S2–H3; formed C1–H3; ΔE -4.5 kcal/mol

C#CC1=C([SH:1])[O:2]CN(C)C1C → C#CC1=C([S-:1])[OH+:2]CN(C)C1C ([1,3] hydrogen shift): broken S1–H3; formed O2–H3; ΔE 37.9 kcal/mol

C#CC1=[C:1]([SH:2])[O:3]CN(C)C1C → C#CC(C(C)N(C)C[OH:3])=[C:1]=[S:2] (rearrangement): broken C1–O3, S2–H4; formed O3–H4; ΔE 22.3 kcal/mol

C#C[C:1]1=C([SH:2])OCN(C)C1C → C#C[C@H:1]1C(=[S:2])OCN(C)[C@H]1C ([1,3] hydrogen shift): broken S2–H3; formed C1–H3; ΔE 2.5 kcal/mol

* * *

COC(=[S:1])[O:2][C:3]1([OH:4])CCC1 → C1C[C:3](=[O:4])C1.COC([SH:1])=[O:2] (fragmentation): broken O2–C3, O4–H5; formed S1–H5; ΔE 4.1 kcal/mol

COC(=[S:1])[O:2][C:3]1(O)CC[CH2:4]1 → COC([SH:1])=[O:2].O[C:3]1=[CH:4]CC1 (fragmentation): broken O2–C3, C4–H5; formed S1–H5; ΔE 18.6 kcal/mol

COC(=S)O[C:1]1([OH:2])CC[CH2:3]1 → COC(=S)O[C:1](CC[CH3:3])=[O:2] (rearrangement): broken C1–C3, O2–H4; formed C3–H4; ΔE -15.8 kcal/mol